Retro-[2+2] cycloaddition: 10 computed examples (electronic energies, gas phase; products apart; closed-shell steps only)

(reaction energy, barrier; kcal/mol)
NN[C@@H]1OC[C@@H]1PCl | C=O.NN/C=C\PCl | +9.7 ± 0.6 | 38.0 ± 0.6
O=C(Br)C(=O)C1=NNC1 | C=N.N#CC(=O)C(=O)Br | -8.9 ± 0.6 | 43.3 ± 2.1
CC1OB/C1=C\CBr | B=O.CC=C=CCBr | +13.6 ± 0.6 | 46.5 ± 0.6
O=C1NCN1SS | C=NSS.N=C=O | +13.5 ± 0.5 | 46.7 ± 0.5
C#CP1CCC1=O | C#CP=C=O.C=C | +23.8 ± 0.5 | 48.1 ± 0.5
O=C1NCN1SS | C=N.O=C=NSS | +23.2 ± 0.5 | 51.9 ± 2.1
F[C@@H](CS)[C@@]1(CS)OCP1 | C=O.FC(CS)C(=P)CS | +16.0 ± 0.7 | 57.7 ± 0.7
C[C@@H]1NP2C(=N)N[C@H]12 | CC1C=PN1.N=C=N | +19.4 ± 0.6 | 57.7 ± 0.6
C[C@@H]1CC(C)(C)[C@]1(C)N | C/C=C(/C)N.C=C(C)C | +16.3 ± 0.6 | 60.4 ± 2.1
C[Si]1(C2=C(Cl)OC2)C=N1 | C=O.C[Si]1(C#CCl)C=N1 | +25.2 ± 0.6 | 79.3 ± 0.7